Isomers by computed energy, kcal/mol (electronic energies, gas phase; best shapes found; from a machine-learned potential, ±0.7 kcal/mol)

| isomer | energy |
|---|---|
| N=C/C=C(/CF)CBr | 0 |
| N/C=C/C(=C/Br)CF | 0 |
| N[C@@H]1C=C(CF)[C@H]1Br | 9 |

---

| isomer | energy |
|---|---|
| CCC[C@@]1(S)CO[C@@](C)(O)C1 | 0 |
| CCCC(S)(CO)CC(C)=O | 5 |
| CCC[C@@]1(CO)C[C@](C)(O)S1 | 9 |